Calculated barriers (electronic energies, gas phase; closed-shell steps only; machine-learned potential)

Reactions of CS(=O)N1CC1

| product | barrier (kcal/mol) | kind |
|---|---|---|
| CS1=NCCO1 | 46.6 ± 0.5 | [1,3] shift of a group |
| [CH2-][S+](O)N1CC1 | 53.6 ± 0.4 | [1,3] hydrogen shift |
| C1CN1.C=S=O | 58.6 ± 0.4 |  |
| CCN1CS1=O | 95.0 ± 0.7 |  |

---

Reactions of CC1=C(C(C)O)CNN1

| product | barrier (kcal/mol) | kind |
|---|---|---|
| CC1=C(C(C)O)C[NH2+][N-]1 | 55.5 ± 0.6 | [1,2] hydrogen shift |
| CC1=CCNN1.CC=O | 66.5 ± 0.6 | loss of acetaldehyde |

---

Reactions of CCP(CC)C/C=N/C

| product | barrier (kcal/mol) | kind |
|---|---|---|
| C/C=P\CC.C=CNC | 43.8 ± 0.6 |  |
| CCP(/C=C\NC)CC | 64.8 ± 0.6 | [1,3] hydrogen shift |
| C/C=N/C.C/C=P/CC | 94.3 ± 0.6 |  |

---

Reactions of S=NC1NO1

| product | barrier (kcal/mol) | kind |
|---|---|---|
| N#SOC=N | 26.1 ± 2.1 |  |
| [O-]/[NH+]=C/N=S | 27.2 ± 2.0 | ring opening |
| C1=NSON1 | 29.1 ± 2.0 | [1,3] shift of a group |
| [SH+]=NC1[N-]O1 | 33.5 ± 2.0 | [1,4] hydrogen shift |